Computed reactions, easiest found (gas phase, no zero-point energy; products apart; closed-shell steps only)

reactant: S=C=C=C1[C@H]2NO[C@@H]1N2
product: S=C=C=CC1NC=NO1
barrier: 2.31 ± 0.09 eV
reaction energy: -1.43 ± 0.03 eV

---

reactant: NOC(=S)Cl
product: NSC(=O)Cl
barrier: 1.73 ± 0.09 eV
reaction energy: -2.00 ± 0.02 eV

reactant: NOC(=S)Cl
product: SC1(Cl)NO1
barrier: 2.75 ± 0.02 eV
reaction energy: 0.63 ± 0.02 eV

---

reactant: C=CO/C(Cl)=C/C(O)=S
product: C#C.O=C(Cl)CC(O)=S
barrier: 2.38 ± 0.03 eV
reaction energy: 0.57 ± 0.03 eV

reactant: C=CO/C(Cl)=C/C(O)=S
product: C=CC(C(=O)Cl)C(O)=S
barrier: 2.59 ± 0.03 eV
reaction energy: -1.04 ± 0.03 eV

reactant: C=CO/C(Cl)=C/C(O)=S
product: C=COC1(Cl)CC(=O)S1
barrier: 2.59 ± 0.03 eV
reaction energy: -0.45 ± 0.03 eV

reactant: C=CO/C(Cl)=C/C(O)=S
product: C=COC(=C)Cl.O=C=S
barrier: 2.60 ± 0.03 eV
reaction energy: -0.39 ± 0.03 eV

reactant: C=CO/C(Cl)=C/C(O)=S
product: OC(=S)[C@H]1C[C@H]2O[C@]21Cl
barrier: 2.83 ± 0.03 eV
reaction energy: 0.46 ± 0.03 eV

reactant: C=CO/C(Cl)=C/C(O)=S
product: CC=O.OC(=S)C#CCl
barrier: 2.89 ± 0.03 eV
reaction energy: 1.21 ± 0.03 eV

reactant: C=CO/C(Cl)=C/C(O)=S
product: C#C.OC(=S)/C=C(/O)Cl
barrier: 3.51 ± 0.03 eV
reaction energy: 1.19 ± 0.03 eV

---

reactant: CCCN(C)OC(C)Cl
product: CC(O)Cl.CC/C=N/C
barrier: 2.40 ± 0.03 eV
reaction energy: -0.81 ± 0.03 eV

reactant: CCCN(C)OC(C)Cl
product: C=NCCC.CC(O)Cl
barrier: 2.41 ± 0.03 eV
reaction energy: -0.66 ± 0.03 eV